Easiest reactions found, calculated (electronic energies, gas phase; reactants and products apart; closed-shell steps only; machine-learned potential)

# O=C(C[SiH3])CC(O)c1ccco1
  C=C(O)C[SiH3].O=Cc1ccco1   ΔE = 25.1 ± 0.8 kcal/mol, barrier 38.8 ± 0.8 kcal/mol
  O=C(C[SiH3])C/C(O)=C1/C=CCO1   ΔE = 11.4 ± 0.8 kcal/mol, barrier 80.8 ± 0.8 kcal/mol  ([1,5] hydrogen shift)
  C[SiH3].O=C=CC(O)c1ccco1   ΔE = 30.3 ± 0.8 kcal/mol, barrier 95.8 ± 0.8 kcal/mol

# C#CCCC(=O)CC(O)F
  C#CCCC(=O)CC=O.F   ΔE = 15.0 ± 0.7 kcal/mol, barrier 47.4 ± 0.7 kcal/mol  (loss of hydrogen fluoride)
  C#CCC[C@]1(O)C[C@H](F)O1   ΔE = 15.3 ± 0.7 kcal/mol, barrier 58.2 ± 0.7 kcal/mol
  C#CCC/C(O)=C/C(O)F   ΔE = 10.7 ± 0.7 kcal/mol, barrier 62.2 ± 0.7 kcal/mol
  O[C@H](F)C[C@@]1(O)C=C=CC1   ΔE = 45.1 ± 2.1 kcal/mol, barrier 85.5 ± 0.7 kcal/mol
  O[C@H](F)C[C@]1(O)C=C=CC1   ΔE = 46.3 ± 2.1 kcal/mol, barrier 86.4 ± 0.7 kcal/mol
  C=C1CCC(=O)[C@H]1[C@H](O)F   ΔE = -28.3 ± 0.7 kcal/mol, barrier 87.2 ± 2.1 kcal/mol

# CCN(CO)C(=O)OC
  C=O.CC/N=C(/O)OC   ΔE = 40.8 ± 0.6 kcal/mol, barrier 35.4 ± 0.6 kcal/mol  (loss of formaldehyde)
  C=O.CC/N=C(\O)OC   ΔE = 38.7 ± 0.6 kcal/mol, barrier 58.9 ± 0.6 kcal/mol  (loss of formaldehyde)
  C=O.CCNC(=O)OC   ΔE = 18.9 ± 0.6 kcal/mol, barrier 59.2 ± 0.6 kcal/mol  (loss of formaldehyde)
  C=C.CO/C(O)=N\CO   ΔE = 48.5 ± 0.6 kcal/mol, barrier 66.2 ± 0.7 kcal/mol  (loss of ethylene)
  CCN1COC1=O.CO   ΔE = 31.5 ± 0.6 kcal/mol, barrier 68.9 ± 0.6 kcal/mol  (loss of methanol)
  C=C.COC(=O)NCO   ΔE = 21.3 ± 0.6 kcal/mol, barrier 87.9 ± 0.6 kcal/mol  (loss of ethylene)
  CC/N=C\O.COC=O   ΔE = 26.3 ± 0.6 kcal/mol, barrier 93.2 ± 0.6 kcal/mol
  C=O.CCN([C]O)CO   ΔE = 75.3 ± 0.6 kcal/mol, barrier 96.4 ± 0.6 kcal/mol  (loss of formaldehyde)

# C/C(S)=N/O.O=C1NCOS1
  C[C@](S)(N=O)O[C@@H]1NCOS1   ΔE = 33.9 ± 0.8 kcal/mol, barrier 71.2 ± 0.8 kcal/mol  (addition)
  C[C@](S)(N=O)O[C@H]1NCOS1   ΔE = 31.0 ± 0.8 kcal/mol, barrier 73.4 ± 0.8 kcal/mol  (addition)

# C=C/C(=C\N)C(C)(F)CS
  C/C=C(\C=N)C(C)(F)CS   ΔE = 1.4 ± 0.7 kcal/mol, barrier 32.1 ± 0.7 kcal/mol  ([1,5] hydrogen shift)
  C/C=C1\[C@H](N)SC[C@@]1(C)F   ΔE = -13.7 ± 0.7 kcal/mol, barrier 50.4 ± 0.7 kcal/mol
  C=CC(=C\N)/C(C)=C/S.F   ΔE = 12.2 ± 0.7 kcal/mol, barrier 52.3 ± 0.7 kcal/mol  (loss of hydrogen fluoride)
  C[C@](F)(CS)C1=CC[C@@H]1N   ΔE = 12.1 ± 0.7 kcal/mol, barrier 53.4 ± 0.7 kcal/mol  (ring closure (ring of 4))

# CS/C(O)=C(\C)N
  CC(N)=C=O.CS   ΔE = 27.8 ± 0.5 kcal/mol, barrier 50.7 ± 0.5 kcal/mol  (loss of methanethiol)